Isomers by computed energy, kJ/mol (electronic energies, gas phase; best shapes found; from a machine-learned potential)

isomer,energy
C=CCN[SiH](C)F,0
C[Si@@H]1CC[C@H](F)N1,90 ± 2
C[Si@@H]1C[C@H](F)CN1,126 ± 2
C=N[SiH](C)CCF,210 ± 2
C=[SiH]NCC(C)F,298 ± 2
C[Si@@H]1C[C@]1(F)CN,339 ± 2

---

isomer,energy
O=C1C(O)=CN=CC1O,0
O=C1CN=CC(O)C1=O,23 ± 3
O=C1CN[C@@H]2O[C@@H]2C1=O,71 ± 3
O=C1CN2CC2(O)C1=O,81 ± 3
O=C1C=N[C@@H]2[C@@H](O)[C@]12O,81 ± 3
O=C=C/N=C\C(O)C=O,115 ± 3
C=N[C@@H]1OC(=C=O)[C@H]1O,225 ± 3
C#[N+]CC(=O)/C([O-])=C\O,322 ± 9

---

isomer,energy
CC(=O)c1cc(=O)[nH]c(=O)[nH]1,0
CC(=O)c1cc(O)nc(=O)[nH]1,51 ± 3
CC(=O)c1cc(=O)[nH]c(O)n1,53 ± 3
CC(=O)c1cc(=O)nc(O)[nH]1,68 ± 3
CC(=O)/C(=C/C(N)=O)N=C=O,99 ± 3
CC(=O)C1=CC(=O)[NH2+]C([O-])=N1,198 ± 3

---

isomer,energy
N=C1CCCN=C1Cl,0
NC1=C(Cl)N=CCC1,7 ± 2
CCC/N=C(/Cl)C#N,48 ± 2
C=CC(=N)C(Cl)N=C,121 ± 2
ClC12N=C1CCCN2,159 ± 2

---

isomer,energy
CC(C)=CC(=O)NCS(C)=O,0
C=C(C)CC(=O)NCS(C)=O,13 ± 3
C=C(C)CC(=O)NC[S+]([CH2-])O,129 ± 3

---

isomer,energy
CS(=O)(=O)OCC(=O)NCF,0
CS(=O)(=O)N(CF)C(=O)CO,35 ± 3
CS(=O)(=O)OC/C(O)=N/CF,55 ± 3
CS(=O)(=O)OC/C(O)=N\CF,65 ± 3
CS(=O)(=O)O/C=C(/O)NCF,96 ± 3
CS1(=O)(O)OCC(=O)N1CF,187 ± 3
C=S(=O)(O)OCC(=O)NCF,201 ± 3

---

isomer,energy
CNC1(O)N=CC/C1=C(\C)F,0
C=CN(O)C(/C=C(/C)F)=N\C,223 ± 3
C=CN([O-])C(/C=C(\C)F)=[NH+]\C,229 ± 3
C=CN(O)C(=C=C(C)F)NC,303 ± 3

---

isomer,energy
C=C1C(=O)N[C@@H](C)[C@H]1C=O,0
C=C1C(=O)NC(C)/C1=C/O,11 ± 3
C=C1C(O)=N[C@@H](C)[C@H]1C=O,43 ± 3
C=CNC(=O)/C(C)=C/C=O,57 ± 3
CC1=[NH+]C([O-])=C(C)C1C=O,111 ± 3
C=CC(C=O)C(=C)C(=N)O,118 ± 3

---

isomer,energy
CCC(=C=O)C(=O)C=O,0
O=C=C1CCOCC1=O,11 ± 2
C=CC(=C=O)C(=O)CO,42 ± 2
C=C(O)C(=C=O)CC=O,58 ± 2
O=C=CCCOC=C=O,173 ± 2
O=C=C=CCOCC=O,203 ± 2

---

isomer,energy
CC(=O)NC(C)Cl,0
CC(=O)NCCCl,9 ± 2
C/C(O)=N\CCCl,65 ± 2
CC(=N)OCCCl,81 ± 2
C=C(O)NCCCl,121 ± 2